Easiest reactions found, calculated (gas phase, no zero-point energy; reactants and products apart; closed-shell steps only; machine-learned potential)

Reactant: CC(Cl)=C=N.C[SiH2]C(O)O
Product: C[Si@@H](C(O)O)[C@@](C)(Cl)C=N
Reaction energy: -43 ± 1 kcal/mol
Barrier: 37 ± 1 kcal/mol

Reactant: CC(Cl)=C=N.C[SiH2]C(O)O
Product: C[SiH2][C@@H](O)OC(=N)[C@H](C)Cl
Reaction energy: -44 ± 1 kcal/mol
Barrier: 42 ± 1 kcal/mol

Reactant: CC(Cl)=C=N.C[SiH2]C(O)O
Product: C[C@@H](Cl)C(=N)[Si@@H](C)C(O)O
Reaction energy: -45 ± 1 kcal/mol
Barrier: 65 ± 1 kcal/mol

Reactant: CC(Cl)=C=N.C[SiH2]C(O)O
Product: C[SiH2][C@@H](O)O[C@@H](C)Cl.[C-]#[NH+]
Reaction energy: -6 ± 1 kcal/mol
Barrier: 71 ± 1 kcal/mol

Reactant: CC(Cl)=C=N.C[SiH2]C(O)O
Product: C/C(Cl)=C(/N)C[SiH2]C(O)O
Reaction energy: -38 ± 1 kcal/mol
Barrier: 75 ± 1 kcal/mol

Reactant: CC(C=N)O/C=C\C[SiH3]
Product: C/C=C\NC(C=O)C[SiH3]
Reaction energy: -7 ± 1 kcal/mol
Barrier: 40 ± 1 kcal/mol

Reactant: CC(C=N)O/C=C\C[SiH3]
Product: C=CC=N.O/C=C\C[SiH3]
Reaction energy: 15 ± 1 kcal/mol
Barrier: 67 ± 1 kcal/mol

Reactant: CC(C=N)O/C=C\C[SiH3]
Product: CC1=CNC(C[SiH3])CO1
Reaction energy: -14 ± 1 kcal/mol
Barrier: 69 ± 1 kcal/mol

Reactant: CC(C=N)O/C=C\C[SiH3]
Product: C/C(=C\N)O/C=C\C[SiH3]
Reaction energy: 2 ± 1 kcal/mol
Barrier: 70 ± 1 kcal/mol

Reactant: CCNC1CCN=C1F
Product: CC/N=C/CC/N=C/F
Reaction energy: 11 ± 1 kcal/mol
Barrier: 73 ± 1 kcal/mol

Reactant: CCNC1CCN=C1F
Product: C1CC2NCCC2=N1.F
Reaction energy: 5 ± 1 kcal/mol
Barrier: 87 ± 1 kcal/mol

Reactant: CCNC1CCN=C1F
Product: C/C=N\C(F)=C\NCC
Reaction energy: 16 ± 1 kcal/mol
Barrier: 88 ± 1 kcal/mol

Reactant: CCNC1CCN=C1F
Product: CC/N=C/C(F)=N\CC
Reaction energy: 12 ± 1 kcal/mol
Barrier: 104 ± 1 kcal/mol

Reactant: CCNC1CCN=C1F
Product: CC/N=C1/C=NCC1.F
Reaction energy: 8 ± 1 kcal/mol
Barrier: 110 ± 1 kcal/mol

Reactant: O=[N+]([O-])CC(=S)C(F)(F)F
Product: C=C(SON=O)C(F)(F)F
Reaction energy: 6 ± 1 kcal/mol
Barrier: 37 ± 1 kcal/mol

Reactant: O=[N+]([O-])CC(=S)C(F)(F)F
Product: [O-]/[N+](O)=C/C(=S)C(F)(F)F
Reaction energy: 1 ± 1 kcal/mol
Barrier: 54 ± 1 kcal/mol

Reactant: O=[N+]([O-])CC(=S)C(F)(F)F
Product: [O-]/[N+](O)=C\C(=S)C(F)(F)F
Reaction energy: 7 ± 1 kcal/mol
Barrier: 58 ± 1 kcal/mol

Reactant: O=[N+]([O-])CC(=S)C(F)(F)F
Product: O=NOCC(=S)C(F)(F)F
Reaction energy: 0 ± 1 kcal/mol
Barrier: 65 ± 1 kcal/mol

Reactant: OCCCC=S
Product: SC1CCCO1
Reaction energy: -11 ± 1 kcal/mol
Barrier: 26 ± 1 kcal/mol

Reactant: OCCCC=S
Product: OC1CCCS1
Reaction energy: -21 ± 1 kcal/mol
Barrier: 52 ± 1 kcal/mol

Reactant: OCCCC=S
Product: C=CO.C=CS
Reaction energy: 21 ± 1 kcal/mol
Barrier: 53 ± 1 kcal/mol

Reactant: OCCCC=S
Product: OCC/C=C/S
Reaction energy: 0 ± 1 kcal/mol
Barrier: 60 ± 1 kcal/mol

Reactant: OCCCC=S
Product: C1CCSOC1
Reaction energy: -4 ± 1 kcal/mol
Barrier: 65 ± 1 kcal/mol

Reactant: OCCCC=S
Product: O[C@@H]1CC[C@H]1S
Reaction energy: 0 ± 1 kcal/mol
Barrier: 66 ± 1 kcal/mol

Reactant: OCCCC=S
Product: C=CCC=S.O
Reaction energy: 12 ± 1 kcal/mol
Barrier: 70 ± 1 kcal/mol

Reactant: OCCCC=S
Product: CCCOC=S
Reaction energy: -8 ± 1 kcal/mol
Barrier: 87 ± 1 kcal/mol

Reactant: CN(C)CC(=S)C(F)F
Product: CN(C)[C@@H]1S[C@@H]1C(F)F
Reaction energy: -7 ± 1 kcal/mol
Barrier: 38 ± 1 kcal/mol

Reactant: CN(C)CC(=S)C(F)F
Product: CN(C)/C=C(/S)C(F)F
Reaction energy: -4 ± 1 kcal/mol
Barrier: 56 ± 1 kcal/mol

Reactant: CN(C)CC(=S)C(F)F
Product: CN(C)CC(S)=C(F)F
Reaction energy: 4 ± 1 kcal/mol
Barrier: 68 ± 1 kcal/mol

Reactant: CN(C)CC(=S)C(F)F
Product: CN1CC(S)(C(F)F)C1
Reaction energy: -1 ± 1 kcal/mol
Barrier: 71 ± 1 kcal/mol

Reactant: CC(=S)c1cccs1
Product: C=C([S-])C1=[S+]C=CC1
Reaction energy: 51 ± 2 kcal/mol
Barrier: 77 ± 1 kcal/mol

Reactant: CC(=S)c1cccs1
Product: C=C1S[C@@H]2C=CS[C@H]12
Reaction energy: 26 ± 1 kcal/mol
Barrier: 82 ± 1 kcal/mol

Reactant: CC(=S)c1cccs1
Product: S=C1CC12C=CCS2
Reaction energy: 47 ± 1 kcal/mol
Barrier: 98 ± 1 kcal/mol

Reactant: CC(=S)c1cccs1
Product: CC(=S)C=C=CC=S
Reaction energy: 49 ± 1 kcal/mol
Barrier: 103 ± 1 kcal/mol

Reactant: CC(=S)c1cccs1
Product: C=C=CC(=S)C(C)=S
Reaction energy: 51 ± 1 kcal/mol
Barrier: 111 ± 1 kcal/mol

Reactant: CCCC(=S)B(O)O
Product: CCCC1(S)OB1O
Reaction energy: 35 ± 1 kcal/mol
Barrier: 51 ± 1 kcal/mol

Reactant: CCCC(=S)B(O)O
Product: CC/C=C(/S)B(O)O
Reaction energy: 2 ± 1 kcal/mol
Barrier: 60 ± 1 kcal/mol

Reactant: CCCC(=S)B(O)O
Product: CC/C=C(\S)B(O)O
Reaction energy: 0 ± 1 kcal/mol
Barrier: 63 ± 1 kcal/mol

Reactant: CCCC(=S)B(O)O
Product: CCCC=S.O=BO
Reaction energy: 31 ± 1 kcal/mol
Barrier: 76 ± 1 kcal/mol

Reactant: CCCC(=S)B(O)O
Product: OB(O)CCCC=S
Reaction energy: 6 ± 1 kcal/mol
Barrier: 86 ± 1 kcal/mol

Reactant: CC(=O)CCC=S
Product: CC1(O)CC=CS1
Reaction energy: -6 ± 1 kcal/mol
Barrier: 34 ± 1 kcal/mol

Reactant: CC(=O)CCC=S
Product: CC1=CCC(S)O1
Reaction energy: 2 ± 1 kcal/mol
Barrier: 36 ± 1 kcal/mol

Reactant: CC(=O)CCC=S
Product: C=C1CCC(S)O1
Reaction energy: 5 ± 1 kcal/mol
Barrier: 42 ± 1 kcal/mol

Reactant: CC(=O)CCC=S
Product: CC(=O)C/C=C/S
Reaction energy: 3 ± 1 kcal/mol
Barrier: 61 ± 1 kcal/mol

Reactant: CC(=O)CCC=S
Product: C/C(O)=C\CC=S
Reaction energy: 13 ± 1 kcal/mol
Barrier: 71 ± 1 kcal/mol

Reactant: CC(=O)CCC=S
Product: C=C(O)CCC=S
Reaction energy: 13 ± 1 kcal/mol
Barrier: 71 ± 1 kcal/mol

Reactant: CC(N)=S
Product: CC(=N)S
Reaction energy: 10 ± 1 kcal/mol
Barrier: 38 ± 1 kcal/mol

Reactant: CC(N)=S
Product: C=C(N)S
Reaction energy: 17 ± 1 kcal/mol
Barrier: 59 ± 1 kcal/mol

Reactant: CC(N)=S
Product: C=C([NH3+])[S-]
Reaction energy: 38 ± 1 kcal/mol
Barrier: 77 ± 1 kcal/mol

Reactant: CC(N)=S
Product: C.N=C=S
Reaction energy: 13 ± 1 kcal/mol
Barrier: 91 ± 1 kcal/mol

Reactant: S=CCS
Product: SC1CS1
Reaction energy: 0 ± 1 kcal/mol
Barrier: 35 ± 1 kcal/mol

Reactant: S=CCS
Product: S/C=C/S
Reaction energy: 1 ± 1 kcal/mol
Barrier: 51 ± 1 kcal/mol

Reactant: S=CCS
Product: C=CSS
Reaction energy: -3 ± 1 kcal/mol
Barrier: 60 ± 2 kcal/mol

Reactant: CC(=O)NC(=S)CCO
Product: C/C(O)=[NH+]/C([S-])=C/CO
Reaction energy: 33 ± 1 kcal/mol
Barrier: 39 ± 1 kcal/mol

Reactant: CC(=O)NC(=S)CCO
Product: CC(=O)/N=C(/S)CCO
Reaction energy: 13 ± 1 kcal/mol
Barrier: 40 ± 1 kcal/mol

Reactant: CC(=O)NC(=S)CCO
Product: C=C(S)NC(C)=O.C=O
Reaction energy: 33 ± 1 kcal/mol
Barrier: 42 ± 1 kcal/mol

Reactant: CC(=O)NC(=S)CCO
Product: C/C(O)=N\C(=S)CCO
Reaction energy: 14 ± 1 kcal/mol
Barrier: 44 ± 1 kcal/mol

Reactant: CC(=O)NC(=S)CCO
Product: CC(=O)NC1(S)CCO1
Reaction energy: 18 ± 1 kcal/mol
Barrier: 57 ± 1 kcal/mol

Reactant: CC(=O)NC(=S)CCO
Product: C=CC(=S)NC(C)=O.O
Reaction energy: 14 ± 1 kcal/mol
Barrier: 73 ± 1 kcal/mol

Reactant: CC(=O)NC(=S)CCO
Product: C=C(O)NC(=S)CCO
Reaction energy: 20 ± 1 kcal/mol
Barrier: 73 ± 1 kcal/mol

Reactant: CC(=O)NC(=S)CCO
Product: C.O=C=NC(=S)CCO
Reaction energy: 19 ± 1 kcal/mol
Barrier: 91 ± 1 kcal/mol

Reactant: CC(=O)NC(=S)CCO
Product: CC(=O)N=C=S.CCO
Reaction energy: 20 ± 1 kcal/mol
Barrier: 94 ± 1 kcal/mol